Computed barriers for different R in [R]C#N with hydrogen chloride (addition) (electronic energies, gas phase; relative to separate molecules; lowest routes found; machine-learned potential)

R = chloromethyl: Cl.N#CCCl → N=C(Cl)CCl

| R | barrier (kJ/mol) | reaction energy (kJ/mol) |
|---|---|---|
| amino | 111 ± 1 | -59 ± 1 |
| 2-hydroxyethyl | 124 ± 2 | -26 ± 2 |
| methylthio | 131 ± 1 | -35 ± 2 |
| 4-aminophenyl | 136 ± 3 | -18 ± 3 |
| isopropyl | 138 ± 2 | -16 ± 2 |
| 4-methoxyphenyl | 141 ± 3 | -19 ± 3 |
| trimethylsilyl | 142 ± 2 | 22 ± 2 |
| cyclopropyl | 142 ± 2 | -20 ± 2 |
| ethyl | 146 ± 1 | -15 ± 2 |
| vinyl | 150 ± 2 | -23 ± 2 |
| benzyl | 150 ± 3 | -19 ± 3 |
| 4-chlorophenyl | 151 ± 3 | -21 ± 3 |
| 2-thienyl | 151 ± 2 | -27 ± 2 |
| 4-cyanophenyl | 156 ± 3 | -24 ± 3 |
| 4-pyridyl | 158 ± 3 | -23 ± 3 |
| chloromethyl | 161 ± 1 | -28 ± 1 |
| carboxymethyl | 161 ± 2 | -24 ± 2 |
| oxiranyl | 161 ± 2 | -32 ± 2 |
| cyanomethyl | 169 ± 2 | -32 ± 2 |
| methylsulfonyl | 174 ± 2 | -51 ± 2 |
| dihydroxyboryl | 179 ± 2 | 1 ± 2 |
| ethynyl | 179 ± 2 | -7 ± 2 |